Computed reactions, easiest found (gas phase, no zero-point energy; products apart)

Reactions of ClC1=C2[CH-][NH+]12
→ N=CC#CCl: activation energy 28 ± 2 kJ/mol, ΔE = -364 ± 2 kJ/mol
→ C#CC(=N)Cl: activation energy 59 ± 2 kJ/mol, ΔE = -401 ± 2 kJ/mol
Reactions of CCC1=[NH+]C=CC1CO
→ CCC1=NC=CC1C[OH2+]: activation energy 218 ± 3 kJ/mol, ΔE = 175 ± 3 kJ/mol
Reactions of C/C=N\C/N=C/C
→ C=NCC.CC#N: activation energy 183 ± 2 kJ/mol, ΔE = 2 ± 2 kJ/mol
→ C=CNC/N=C\C: activation energy 287 ± 2 kJ/mol, ΔE = 16 ± 2 kJ/mol
→ C=CN=C.CC=N: activation energy 293 ± 2 kJ/mol, ΔE = 86 ± 2 kJ/mol
Reactions of C#CC(Br)(CC)C(C)=O
→ CCC(=C=CBr)C(C)=O: activation energy 211 ± 9 kJ/mol, ΔE = -22 ± 3 kJ/mol
→ C=C.C=C=C(Br)C(C)=O: activation energy 251 ± 3 kJ/mol, ΔE = 105 ± 3 kJ/mol
→ C=C=C(Br)CC.C=C=O: activation energy 281 ± 3 kJ/mol, ΔE = 108 ± 3 kJ/mol
→ C#CC(Br)(CC)C(=C)O: activation energy 302 ± 3 kJ/mol, ΔE = 53 ± 3 kJ/mol
→ C#CC(C)(CBr)C(C)=O: activation energy 304 ± 3 kJ/mol, ΔE = -5 ± 3 kJ/mol